Substituent effects on [R]CC(=O)C=C with formic acid (addition), computed (electronic energies, gas phase; relative to separate molecules; lowest routes found)

R = 2-thienyl: C=CC(=O)Cc1cccs1.O=CO → O=C(O)C/C=C(\O)Cc1cccs1

barrier, kJ/mol
C=CC(=O)Cc1cccs1.O=CO → O=C(O)C/C=C(\O)Cc1cccs1: 173 ± 4
C=CC(=O)CCl.O=CO → O=C(O)C/C=C(\O)CCl: 173 ± 3
C=CC(=O)CC1CO1.O=CO → O=C(O)C/C=C(\O)CC1CO1: 179 ± 2
C=CC(=O)CC=O.O=CO → O=CC/C(O)=C/CC(=O)O: 184 ± 2
C=CC(=O)CB(O)O.O=CO → O=C(O)C/C=C(\O)CB(O)O: 198 ± 3